Calculated reactions, lowest barriers found (gas phase, no zero-point energy; reactants and products apart)

product, barrier, reaction energy (kcal/mol)

From COC1=CC(=O)NC1=O.O=COO
CO[C@@]12O[C@@H]1C(=O)NC2=O.O=CO	21.2 ± 0.9	-41.1 ± 0.9
COC1=CC(=O)[NH+]([O-])C1=O.O=CO	38.5 ± 1.0	18.8 ± 0.9
COC1(OOC=O)CC(=O)NC1=O	39.9 ± 0.9	-14.5 ± 0.9  (addition)
From C=CC(=C)C.N#CCN=C=N
C=CC(C)(C)N(C#N)CC#N	26.7 ± 0.8	-19.5 ± 0.8  (addition)
CC1=CCC(CN=C=N)=NC1	30.0 ± 0.8	-26.6 ± 0.8  ([4+2] cycloaddition)
C=CC(C)CC(=N)/N=C\C#N	32.7 ± 0.8	-15.9 ± 0.8  (addition)
C=C(C)CCN(C#N)CC#N	33.6 ± 0.8	-20.1 ± 0.8  (addition)
CC(C)=CCN=C=NCC#N	43.7 ± 0.8	-15.6 ± 0.8  (addition)
C=C=C(C)CC(=N)CN=C=N	45.2 ± 0.8	3.0 ± 0.8  (addition)
From CCO/C=C(/CCl)NOC
C=O.CCOCC(=N)CCl	27.8 ± 0.7	-24.8 ± 0.7  (loss of formaldehyde)
CC.CO/N=C(/C=O)CCl	53.7 ± 2.1	-8.3 ± 0.7  (loss of ethane)
CCO/C=C(/CCl)NCO	70.6 ± 2.1	-41.8 ± 0.7
From BO.N=C=NCCF
N=C=NC(BO)CF.[H][H]	48.2 ± 0.6	2.5 ± 0.6
CCN=C=N.OBF	52.3 ± 0.6	-56.5 ± 0.6
From CC(=O)O.O=C1C=C(C(=O)O)C(=O)N1
CC(=O)O[C@@H]1C(=O)NC(=O)[C@H]1C(=O)O	24.9 ± 1.0	-12.8 ± 1.0  (addition)
CC(=O)OC1(C(=O)O)CC(=O)NC1=O	35.5 ± 1.0	-10.9 ± 1.0  (addition)
From Cl.O=C1C=C(c2ccco2)C(=O)N1
O=C1C/C(=C2/OC=CC2Cl)C(=O)N1	33.2 ± 0.9	2.4 ± 0.9  (addition)
O=C1NC(=O)C(Cl)/C1=C1\CC=CO1	36.4 ± 0.9	3.7 ± 0.9  (addition)
O=C1CC(Cl)(c2ccco2)C(=O)N1	39.1 ± 0.9	-8.7 ± 0.9  (addition)
O=C1C=C(C2(Cl)CC=CO2)C(=O)N1	42.4 ± 0.9	5.9 ± 0.9  (addition)
O=C1NC(=O)[C@@H](c2ccco2)[C@@H]1Cl	52.3 ± 0.9	-7.8 ± 0.9  (addition)